Calculated reaction path (gas phase, electronic energies; machine-learned potential, ±0.6 kcal/mol)

CB(CO)O/C=N/Cl → CB1COC(NCl)O1

Reactant (Å):
C 0.068 -1.561 -1.620
B -0.098 -0.616 -0.388
C 0.747 -0.847 0.915
O 0.462 -0.101 2.089
O -1.062 0.370 -0.536
C -1.141 1.535 0.106
N -0.081 2.183 0.393
Cl -0.431 3.685 1.160
H 0.552 -2.506 -1.380
H -0.887 -1.762 -2.105
H 0.691 -1.055 -2.363
H 0.600 -1.898 1.185
H 1.813 -0.789 0.646
H 0.631 0.822 1.887
H -2.151 1.886 0.282

Transition state (Å), 41.3 kcal/mol above it:
C 0.055 -1.656 -1.756
B -0.078 -0.710 -0.533
C 0.618 -0.800 0.885
O 0.151 0.371 1.581
O -0.875 0.395 -0.570
C -0.849 1.236 0.518
N 0.009 2.300 0.416
Cl -0.554 3.610 1.416
H 0.232 -2.690 -1.466
H -0.812 -1.608 -2.411
H 0.922 -1.342 -2.345
H 0.324 -1.684 1.452
H 1.707 -0.785 0.832
H 0.668 1.374 1.241
H -1.808 1.331 1.011

Product (Å), at -9.4 kcal/mol:
C 0.194 -1.758 -1.697
B 0.005 -0.778 -0.505
C 0.431 -0.877 1.008
O 0.198 0.466 1.474
O -0.609 0.428 -0.655
C -0.678 1.104 0.588
N -0.318 2.476 0.345
Cl -0.591 3.401 1.787
H 0.080 -2.799 -1.398
H -0.488 -1.544 -2.517
H 1.213 -1.658 -2.083
H -0.181 -1.587 1.577
H 1.475 -1.124 1.191
H 0.687 2.511 0.204
H -1.706 1.082 0.956

Bond lengths, start to saddle to product (Å; atoms in order): O4–H14 0.96, 1.18, 2.46; O4–C6 3.03, 1.70, 1.40; N7–H14 2.14, 1.41, 1.02